Easiest reactions found, calculated (gas phase, electronic energies; reactants and products apart; machine-learned potential)

Reactions of C1=CCC=C1.COC1=CC(=O)OC1=O
- CO[C@@]12C(=O)OC(=O)[C@@H]1[C@H]1C=C[C@@H]2C1: ΔE -23.6 ± 0.6 kcal/mol; barrier 16.9 ± 0.6 kcal/mol  ([4+2] cycloaddition)
- COC1=CC(O)(C2C=CC=C2)OC1=O: ΔE -5.3 ± 0.6 kcal/mol; barrier 37.1 ± 0.6 kcal/mol  (addition)
- CO[C@@]12C=C(OC1=O)O[C@H]1CC=C[C@H]12: ΔE 49.5 ± 0.6 kcal/mol; barrier 62.8 ± 0.6 kcal/mol  ([4+2] cycloaddition)

---

Reactions of COC(=O)C1=CC(=O)OC1=O.CS
- COC(=O)/C(=C/C(=O)SC)C(=O)O: ΔE -11.3 ± 0.9 kcal/mol; barrier 37.4 ± 0.9 kcal/mol
- COC(=O)C1(SC)CC(=O)OC1=O: ΔE -21.5 ± 0.9 kcal/mol; barrier 45.8 ± 1.0 kcal/mol  (addition)
- COC(=O)[C@@H]1C(=O)OC(=O)[C@H]1SC: ΔE -22.8 ± 0.9 kcal/mol; barrier 47.1 ± 0.9 kcal/mol  (addition)

---

Reactions of CC1=C(C)[C@@H](O)[C@H](S)CP1
- C[C@H]1[C@@H](O)[C@H]2CP[C@]1(C)S2: ΔE -10.8 ± 0.7 kcal/mol; barrier 49.5 ± 2.1 kcal/mol
- C[C@@H]1PC[C@H]2S[C@]1(C)[C@H]2O: ΔE 0.7 ± 0.7 kcal/mol; barrier 53.5 ± 2.1 kcal/mol
- CC1=CC(S)CP=C1C.O: ΔE 7.4 ± 0.7 kcal/mol; barrier 58.5 ± 0.7 kcal/mol  (loss of water)
- CC1=C(C)PCC(S)=C1.O: ΔE 9.4 ± 0.7 kcal/mol; barrier 67.6 ± 0.7 kcal/mol  (loss of water)
- CC1=C(C)C(O)C=CP1.S: ΔE 20.9 ± 0.7 kcal/mol; barrier 70.0 ± 0.7 kcal/mol  (loss of hydrogen sulfide)

---

Reactions of Br.CC(=O)CC1=CC(=O)OC1=O
- CC(=O)CC1=CC(O)(Br)OC1=O: ΔE 0.1 ± 0.8 kcal/mol; barrier 19.8 ± 0.8 kcal/mol  (addition)
- CC(=O)CC1=CC(=O)OC1(O)Br: ΔE -0.4 ± 0.9 kcal/mol; barrier 20.0 ± 0.8 kcal/mol  (addition)
- CC(=O)C/C(=C/C(=O)Br)C(=O)O: ΔE 1.0 ± 0.8 kcal/mol; barrier 30.6 ± 0.8 kcal/mol
- CC(=O)CC(=C=O)CBr.O=C=O: ΔE 2.1 ± 0.8 kcal/mol; barrier 68.4 ± 0.8 kcal/mol

---

Reactions of C=CO.O=C1C=C(Cc2ccccc2)C(=O)O1
- O=CC[C@@H]1C(=O)OC(=O)[C@H]1Cc1ccccc1: ΔE -29.3 ± 0.7 kcal/mol; barrier 30.2 ± 0.7 kcal/mol  (addition)
- O=CCC1C=CC=C(CC2=CC(=O)OC2=O)C1: ΔE 1.9 ± 0.7 kcal/mol; barrier 44.0 ± 0.7 kcal/mol  (addition)

---

Reactions of N#CCC1=CC(=O)OC1=O.S
- N#CCC1=CC(O)(S)OC1=O: ΔE -2.1 ± 0.8 kcal/mol; barrier 39.3 ± 0.8 kcal/mol  (addition)
- N#CC/C(=C/C(=O)O)C(=O)S: ΔE -2.2 ± 0.8 kcal/mol; barrier 43.9 ± 0.8 kcal/mol
- N#CCC1(S)CC(=O)OC1=O: ΔE -16.9 ± 0.8 kcal/mol; barrier 52.3 ± 0.8 kcal/mol  (addition)
- N#CC[C@@H]1C(=O)OC(=O)[C@H]1S: ΔE -15.4 ± 0.8 kcal/mol; barrier 55.5 ± 0.8 kcal/mol  (addition)

---

Reactions of C/C(=C\SC=O)CN
- CC(C=O)(C=S)CN: ΔE 6.0 ± 0.6 kcal/mol; barrier 44.7 ± 0.6 kcal/mol  ([1,3] shift of a group)
- C=C(CN)[C@@H]1S[C@@H]1O: ΔE 8.8 ± 0.6 kcal/mol; barrier 45.9 ± 0.6 kcal/mol
- C/C(=C\S)CN.[C-]#[O+]: ΔE 6.5 ± 0.6 kcal/mol; barrier 59.0 ± 0.6 kcal/mol  (loss of carbon monoxide)
- C/C(C=S)=C/N.C=O: ΔE 19.6 ± 0.6 kcal/mol; barrier 80.2 ± 0.6 kcal/mol  (loss of formaldehyde)

---

Reactions of CN(C)C1=CC(=O)OC1=O.NO
- CN(C)/C(=C/C(=O)ON)C(=O)O: ΔE -7.9 ± 0.8 kcal/mol; barrier 29.5 ± 0.8 kcal/mol
- CN(C)C1(NO)CC(=O)OC1=O: ΔE -7.6 ± 0.8 kcal/mol; barrier 51.9 ± 0.8 kcal/mol  (addition)

---

Reactions of Cl.O=C1C=C(O)C(=O)O1
- O=C1C=C(O)C(O)(Cl)O1: ΔE 2.8 ± 0.6 kcal/mol; barrier 23.3 ± 0.6 kcal/mol  (addition)
- O=C(Cl)/C=C(/O)C(=O)O: ΔE 2.3 ± 0.6 kcal/mol; barrier 28.5 ± 0.6 kcal/mol
- O=C1OC(O)(Cl)C=C1O: ΔE 3.2 ± 0.6 kcal/mol; barrier 30.0 ± 0.6 kcal/mol  (addition)
- O=C(O)/C=C(/O)C(=O)Cl: ΔE 5.5 ± 0.6 kcal/mol; barrier 36.8 ± 0.6 kcal/mol

---

Reactions of N.O=C1C=C(c2ccc(F)cc2)C(=O)O1
- NC1(O)OC(=O)C=C1c1ccc(F)cc1: ΔE -4.0 ± 1.1 kcal/mol; barrier 34.4 ± 1.1 kcal/mol  (addition)
- N[C@@H]1C=C(F)C=C[C@H]1C1=CC(=O)OC1=O: ΔE 22.0 ± 1.1 kcal/mol; barrier 58.8 ± 1.1 kcal/mol  (addition)
- N[C@]1(C2=CC(=O)OC2=O)C=C[C@@H](F)C=C1: ΔE 24.8 ± 1.1 kcal/mol; barrier 66.8 ± 1.1 kcal/mol  (addition)

---

Reactions of O=C1C=C(Oc2ccccc2)C(=O)O1.O=[O+][O-]
- O=C1OC(=O)[C@@]2(Oc3ccccc3)OOO[C@@H]12: ΔE -43.1 ± 0.7 kcal/mol; barrier 7.1 ± 0.7 kcal/mol  ([3+2] cycloaddition)
- O=C1OC2(C=C1Oc1ccccc1)OOOO2: ΔE 20.0 ± 0.8 kcal/mol; barrier 31.6 ± 0.7 kcal/mol  ([3+2] cycloaddition)

---

Reactions of C=NC1CN1.CC1C=N1
- CC1CN1C/N=C1\CN1: ΔE -22.3 ± 0.6 kcal/mol; barrier 35.9 ± 0.6 kcal/mol  (addition)
- CC1=CN1CNC1CN1: ΔE 9.5 ± 0.6 kcal/mol; barrier 41.5 ± 0.6 kcal/mol  (addition)